Easiest reactions found, calculated (gas phase, no zero-point energy; reactants and products apart; closed-shell steps only; ±2 kJ/mol)

From C=CP(N)CC.CSCOOCl
- CCP(N)C(C)CSCOOCl: Ea = 365 kJ/mol, ΔE -96 kJ/mol

From CCC1(C(C)=S)C=C1
- CC[C@@]12[C@H]3[C@@H]1S[C@]32C: Ea = 162 kJ/mol, ΔE 45 kJ/mol
- C=C.CC(S)=C1C=C1: Ea = 241 kJ/mol, ΔE 149 kJ/mol